Lowest calculated barriers found (gas phase, electronic energies; reactants and products apart; closed-shell steps only; from a machine-learned potential)

Reactions of CC(N)[SiH2]C(=O)Br

| product | barrier (kcal/mol) | reaction energy (kcal/mol) |
|---|---|---|
| CC(N)[SiH2]Br.[C-]#[O+] | 13.3 ± 0.5 | -21.9 ± 0.5 |
| C[C@H]1N[C@@](O)(Br)[SiH2]1 | 52.7 ± 0.6 | +17.4 ± 0.5 |
| C=C[SiH2]C(=O)Br.N | 68.6 ± 0.5 | +15.1 ± 0.5 |
| CC(N)/[SiH]=C(/O)Br | 73.0 ± 0.5 | +40.7 ± 0.5 |

Reactions of BC(N)=C=C=O.FCC#CBr

| product | barrier (kcal/mol) | reaction energy (kcal/mol) |
|---|---|---|
| N/C([BH2-]Br)=C(\C#[O+])C#CCF | 10.9 ± 0.8 | -57.1 ± 0.8 |

Reactions of C=C1C=CN=N1.OCC1(O)C=C1

| product | barrier (kcal/mol) | reaction energy (kcal/mol) |
|---|---|---|
| C=C1[C@H]2C=NN1[C@H]1[C@@H]2[C@]1(O)CO | 20.9 ± 0.9 | -22.9 ± 0.8 |
| C=C1[C@H]2C=NN1[C@@H]1[C@H]2[C@]1(O)CO | 22.9 ± 0.9 | -22.6 ± 0.8 |
| OC[C@]1(O)[C@@H]2Cc3ccn(n3)[C@@H]21 | 26.0 ± 0.8 | +3.5 ± 0.8 |

Reactions of CC(OCO)S[SiH3]

| product | barrier (kcal/mol) | reaction energy (kcal/mol) |
|---|---|---|
| CC=S.OCO[SiH3] | 31.3 ± 0.5 | +9.9 ± 0.5 |
| CC(S)OCO[SiH3] | 33.3 ± 0.5 | -5.2 ± 0.5 |
| C=O.CC(O)S[SiH3] | 50.6 ± 0.5 | +17.6 ± 0.5 |
| COC(C)S[SiH2]O | 54.3 ± 0.5 | -37.1 ± 0.5 |
| CC1O[SiH2]S1.CO | 68.2 ± 0.5 | -12.4 ± 0.5 |

Reactions of C=NSN.N#C[C@H]1O[C@@H]1F

| product | barrier (kcal/mol) | reaction energy (kcal/mol) |
|---|---|---|
| NSNCN=C=C1OC1F | 40.5 ± 0.7 | +19.2 ± 0.7 |
| C=NSNC(=N)[C@H]1O[C@@H]1F | 55.0 ± 0.7 | -17.4 ± 0.7 |
| N#CC1OC(F)CN=S1N | 56.0 ± 0.7 | -15.4 ± 0.7 |

Reactions of CC/C=N/SCN

| product | barrier (kcal/mol) | reaction energy (kcal/mol) |
|---|---|---|
| C=N.CCCN=S | 55.7 ± 0.5 | +43.8 ± 2.1 |
| CCC=N.NC=S | 62.2 ± 0.5 | +0.7 ± 0.5 |

Reactions of CC(=O)OCNO

| product | barrier (kcal/mol) | reaction energy (kcal/mol) |
|---|---|---|
| C=NO.CC(=O)O | 27.4 ± 0.5 | +4.8 ± 0.5 |
| C=O.CC(=O)NO | 45.7 ± 0.5 | +19.5 ± 0.5 |
| CC(=O)ONCO | 62.3 ± 0.5 | -1.3 ± 0.5 |
| CC(=O)OC=N.O | 64.6 ± 0.6 | -28.2 ± 0.5 |
| C=C(O)OCNO | 78.3 ± 0.5 | +27.2 ± 0.5 |
| C=C=O.OCNO | 78.6 ± 0.5 | +36.8 ± 0.5 |

Reactions of C[C@H](CO)O[C@](C)(N)N=O

| product | barrier (kcal/mol) | reaction energy (kcal/mol) |
|---|---|---|
| C/C(N)=N\O.CC(=O)CO | 39.9 ± 0.7 | -14.1 ± 0.7 |
| C/C(N)=N/O.CC(=O)CO | 40.8 ± 0.7 | -18.3 ± 0.7 |
| CC(=N)OC(C)CO.N=O | 51.4 ± 2.2 | +15.1 ± 2.1 |
| C=C(N)N=O.CC(O)CO | 61.4 ± 0.7 | +16.2 ± 0.7 |
| C=CCO.CC(N)(O)N=O | 63.0 ± 0.7 | +18.7 ± 0.7 |
| C/C=C/O.CC(N)(O)N=O | 74.0 ± 0.7 | +13.2 ± 0.7 |

Reactions of CCCC(C)(C)CON

| product | barrier (kcal/mol) | reaction energy (kcal/mol) |
|---|---|---|
| CCCC(C)(CC)ON | 101.7 ± 0.6 | -2.9 ± 0.6 |

Reactions of CC/C=C\[SiH]1CC1

| product | barrier (kcal/mol) | reaction energy (kcal/mol) |
|---|---|---|
| C/C=C/C=[SiH]\CC | 50.5 ± 0.5 | +4.0 ± 0.5 |
| C/C=C\C=[SiH]/CC | 51.9 ± 2.1 | +4.5 ± 0.5 |
| C=[Si](C)/C=C\CC | 66.3 ± 2.1 | -2.4 ± 0.5 |

Reactions of CC=C=C(C(C)=O)N(C)CS

| product | barrier (kcal/mol) | reaction energy (kcal/mol) |
|---|---|---|
| C/C=C\C(C(C)=O)=[N+](\C)C[S-] | 20.5 ± 0.8 | +10.2 ± 0.8 |
| CC=C=C1N(C)CSC1(C)O | 38.3 ± 0.8 | -3.6 ± 0.8 |
| C/C=C1/SCN(C)/C1=C(/C)O | 46.4 ± 0.8 | -17.0 ± 0.8 |

Reactions of CC(N)(Cl)C(=S)OC=O

| product | barrier (kcal/mol) | reaction energy (kcal/mol) |
|---|---|---|
| CC(=N)C(=S)OC=O.Cl | 28.1 ± 0.7 | +13.9 ± 0.6 |
| CC(Cl)(NC=O)C(=O)S | 29.1 ± 0.6 | -13.7 ± 0.6 |
| CC(N)(Cl)C(O)=S.[C-]#[O+] | 51.5 ± 0.7 | -4.1 ± 0.6 |
| N[C@]1(Cl)C[C@@H](O)OC1=S | 87.8 ± 0.6 | -9.3 ± 0.6 |